Calculated barriers (gas phase, no zero-point energy; relative to separate molecules; from a machine-learned potential, ±0.8 kcal/mol)

{
 "reactant": "C#CNCN.ClC1=C(Br)OC1",
 "reactions_kcal_mol": [
  {
   "product": "NCN=C=C[C@]1(Br)OC[C@H]1Cl",
   "barrier": 24,
   "type": "addition"
  },
  {
   "product": "NCN=C=C[C@]1(Cl)CO[C@H]1Br",
   "barrier": 26,
   "type": "addition"
  }
 ]
}